Calculated reactions, lowest barriers found (electronic energies, gas phase; relative to the pair in contact; products in contact; machine-learned potential, ±0.6 kcal/mol)

{
 "reactant": "C[O-].NC/C=C/CCl",
 "reactions_kcal_mol": [
  {
   "product": "C=C=CCN.CO.[Cl-]",
   "barrier": 3.1,
   "reaction_energy": -26.4,
   "type": "loss of chloride"
  },
  {
   "product": "CO.NC/C=C/[CH-]Cl",
   "barrier": 5.3,
   "reaction_energy": -1.2,
   "type": "hydrogen transfer between molecules"
  },
  {
   "product": "CO.NC/[C-]=C/CCl",
   "barrier": 11.5,
   "reaction_energy": 10.6,
   "type": "hydrogen transfer between molecules"
  }
 ]
}